Easiest reactions found, calculated (gas phase, electronic energies; from a machine-learned potential)

reaction, barrier, reaction energy (kcal/mol)
C=C1C=CN2CC12CC >> CCC12CN=CC=C1C2  37.9 ± 0.6  +17.2 ± 0.6
C=C1C=CN2CC12CC >> CCC12CCC1=CC=N2  44.4 ± 2.1  0.0 ± 0.6
C=C1C=CN2CC12CC >> C=C1CC=NC=C1CC  53.3 ± 0.7  -17.1 ± 0.7
C=C1C=CN2CC12CC >> CC[C@]12C(C)=C[C@@H]3[C@H]1N32  95.7 ± 0.8  +19.5 ± 0.6
BC1(S)C=C(C)C1 >> CC1=CC(=[SH+])[BH2-]C1  3.5 ± 0.5  -16.3 ± 0.5